Calculated reactions and barriers (gas phase, electronic energies; products apart; from a machine-learned potential, ±0.6 kcal/mol)

CS/C=C/[CH2:4][O:3][CH:2](C=[CH2:1])C(C)C>>CC(C)/[CH:2]=C\[CH3:1].CS/C=C/[CH:4]=[O:3]
broken C2-O3, C4-H5; formed C1-H5
ΔE = -3 kcal/mol, barrier 50 kcal/mol

* * *

C=C[CH:1]([O:2]C/C=C/C)[SH:3]>>C/C=C/C[OH:2].C=C[CH:1]=[S:3]
broken C1-O2, S3-H4; formed O2-H4
ΔE = 11 kcal/mol, barrier 39 kcal/mol

C/[CH:4]=[CH:3]/CO[CH:2](S)C=[CH2:1]>>C[CH:4]1[CH2:1]C=[C:2](S)OC[CH2:3]1
broken C2-H5; formed C1-C4, C3-H5
ΔE = -22 kcal/mol, barrier 47 kcal/mol